Calculated reactions, lowest barriers found (gas phase, electronic energies; reactants and products apart; from a machine-learned potential)

CC(N)C=S.[SiH3]CC1=CN1

| product | reaction energy (kJ/mol) | barrier (kJ/mol) | kind |
|---|---|---|---|
| C[C@@H](N)CS[C@@H]1N=C1C[SiH3] | -242 ± 3 | -4 ± 3 | addition |
| C[C@@H](N)[C@H](S)[C@H]1N/C1=C\[SiH3] | -233 ± 3 | 53 ± 3 | addition |

---

C=C=C(N=C)C(=C)C(C)CN

| product | reaction energy (kJ/mol) | barrier (kJ/mol) | kind |
|---|---|---|---|
| C=C=C(N=C)/C(C)=C/C.C=N | 88 ± 3 | 220 ± 3 |  |
| C=C=C(N=C)[C@@H]1CNC[C@@H]1C | -26 ± 3 | 414 ± 3 |  |

---

C=C=C[C@@]1(N)NC[C@]1(C)Cl

| product | reaction energy (kJ/mol) | barrier (kJ/mol) | kind |
|---|---|---|---|
| C=C/C=C(\N)NCC(=C)Cl | -79 ± 3 | 197 ± 3 |  |
| C#C/C=C(/N)C(C)(Cl)CN | -27 ± 3 | 226 ± 3 |  |
| C#CC.CC1(Cl)CNC1=N | 53 ± 3 | 237 ± 3 |  |
| C=C=C/C(N)=C(\C)Cl.C=N | 58 ± 3 | 250 ± 9 | retro-[2+2] cycloaddition |